[1,5] hydrogen shift, calculated (electronic energies, gas phase; closed-shell steps only; machine-learned potential)

barrier, reaction energy in kcal/mol
- CC(=O)CC(C)[O-] → C=C([O-])CC(C)O: 6.2 ± 0.3, -10.5 ± 0.3
- C#CCC(C)[O-] → [C-]#CCC(C)O: 29.6 ± 0.2, -0.3 ± 0.3
- C=C/C(=N\C)C(C)(C)S → C=N/C(=C\C)C(C)(C)S: 36.4 ± 0.6, -0.7 ± 0.6
- C=C=C=C(S)C1=CSCC=C1 → CC#CC(=S)C1=CSCC=C1: 39.2 ± 0.8, -15.3 ± 0.8
- CC1=CC(N)SN=C1O → CC1=C(O)NSC(N)=C1: 56.6 ± 0.6, 11.3 ± 0.6
- O=C1C=CCN1O → Oc1cccn1O: 99.6 ± 0.5, 12.0 ± 0.5